Computed reactions and their energies (gas phase, no zero-point energy; products apart; closed-shell steps only; from a machine-learned potential, ±0.7 kcal/mol)

# CN(O)C1(C)C=NCNC1
* C=NC1(C)C=NCNC1.O, ΔE = -21.8 kcal/mol  (loss of water)
* CN1CNCN=CC1(C)O, ΔE = -26.7 kcal/mol
* C[NH+]([O-])C1(C)C=NCNC1, ΔE = +13.6 kcal/mol  ([1,2] hydrogen shift)


# N#CO[C@@H]1[C@H]2[C@H](Cl)[C@@H]12
* O=C=N[C@@H]1C=C[C@@H]1Cl, ΔE = -43.6 kcal/mol